Isomers, calculated energies in kJ/mol (electronic energies, gas phase; best shapes found; machine-learned potential, ±2 kJ/mol)

| isomer | energy |
|---|---|
| CC(=O)OBCC(=O)O | 0 |
| CC(=O)OC(=O)CBO | 14 |
| CC(=O)OBC=C(O)O | 47 |

---

| isomer | energy |
|---|---|
| CC1CCC(=O)N1 | 0 |
| CCC(C)N=C=O | 47 |
| CC1CCC(O)=N1 | 49 |
| C/C=C/CC(=N)O | 103 |
| C=CCCC(=N)O | 115 |